Loss of ketene, calculated (gas phase, no zero-point energy; closed-shell steps only)

barrier in kJ/mol
C=COC(C)(O)C(=C)Cl>>C/C(O)=C(/C)Cl.C=C=O  202 ± 3
COCC(N)(S)C=C=O>>C=C=O.COCC(N)=S  174 ± 3
C=COC=C=CO>>C#CCO.C=C=O  219 ± 1
C#COC(N)(N)CCl>>C=C=O.N=C(N)CCl  20 ± 2
C=C(C)N(C=O)C(C)=O>>C=C=O.CC(C)=NC=O  254 ± 3
C=C(O)OCOC(=O)F>>C=C=O.O=C(F)OCO  198 ± 3
C=C(C)N(C=O)C(C)=O>>C=C(C)/N=C\O.C=C=O  299 ± 3